Calculated reaction energies (gas phase, no zero-point energy; products apart; closed-shell steps only; ±0.7 kcal/mol)

**C=C(C)P1CCC1Cl**
  CC(C)=PC/C=C/Cl   ΔE = 5.6 kcal/mol
  C=CC(Cl)P=C(C)C   ΔE = 6.6 kcal/mol
  C=CC(Cl)PC(=C)C   ΔE = 8.3 kcal/mol

**CNC1=C(C(C)Cl)C(=N)C1**
  C=C(NC)C(=C=N)C(C)Cl   ΔE = 9.6 kcal/mol  (ring opening)
  C[C@H](Cl)[C@@]12C(=N)C[C@@H]1N2C   ΔE = 26.6 kcal/mol
  CN/C(C)=C(/C#N)C(C)Cl   ΔE = -21.1 kcal/mol
  CN=C=C(C(C)=N)C(C)Cl   ΔE = 2.2 kcal/mol
  CN/C(=C\C(C)Cl)CC#N   ΔE = -12.6 kcal/mol
  C/N=C1/CC(N)=C1C(C)Cl   ΔE = 0.7 kcal/mol  ([1,5] hydrogen shift)

**CC(=O)[C@H](C)C[C@H](O)C(C)C**
  CC(=O)C(C)/C=C/C(C)C.O   ΔE = 13.8 kcal/mol  (loss of water)
  C/C(O)=C(\C)CC(O)C(C)C   ΔE = 8.4 kcal/mol  ([1,3] hydrogen shift)
  C.CC(=C=O)CC(O)C(C)C   ΔE = 28.4 kcal/mol  (loss of methane)
  CC(=O)C(C)CCC(C)(C)O   ΔE = -1.6 kcal/mol

**CC1=NC(=O)C(C)(C)CC1**
  C=C(C)CCC(C)N=C=O   ΔE = 11.5 kcal/mol
  CC(C)=CC/C(C)=N\C=O   ΔE = 23.0 kcal/mol
  C=C(C)C(=O)/N=C(/C)CC   ΔE = 16.6 kcal/mol